Calculated reaction energies (gas phase, no zero-point energy; reactants and products apart; closed-shell steps only)

From C#COC(=S)C=C(C)C

| product | reaction energy (kJ/mol) |
|---|---|
| CC(C)(C=C=O)C=C=S | -113 ± 3 |
| C#CO/C(S)=C/C(=C)C | +57 ± 3 |
| C=C=O.CC(C)=C=C=S | -2 ± 3 |
| C#CO[C@H]1S[C@@H]1C(=C)C | +49 ± 3 |

From C[C@@H](O)[C@@H](C)C(O)(O)CF

| product | reaction energy (kJ/mol) |
|---|---|
| C[C@@H](O)[C@@H](C)C(=O)CF.O | +34 ± 3 |
| C/C=C(\C)C(O)(O)CF.O | +64 ± 3 |
| C=CC(C)C(O)(O)CF.O | +58 ± 3 |
| C[C@@H](O)[C@@H](C)/C(O)=C/F.O | +78 ± 3 |
| CCC(C)O.O=C(O)CF | +14 ± 3 |
| C.CC(C=O)C(O)(O)CF | +43 ± 3 |

From C[C@]1(C=O)C=C[C@@H](O)C1

| product | reaction energy (kJ/mol) |
|---|---|
| C[C@]12C=C[C@H](C1)O[C@@H]2O | +23 ± 2 |
| C[C@]12C=C[C@H](C1)O[C@H]2O | +22 ± 2 |
| CC1=CCC(O)C1.[C-]#[O+] | +1 ± 2 |
| CC1(C=O)C=CC=C1.O | +42 ± 2 |
| C[C@]1(C=O)C[C@H]2O[C@H]2C1 | +43 ± 2 |
| C.O=CC1=CC=C(O)C1 | +41 ± 2 |
| CC(C)(C=O)/C=C\C=O | +43 ± 2 |
| C=CC(C)(C=O)CC=O | +49 ± 2 |

From ClC1CC=NS1.FC1=[O+]C[BH-]1Cl

| product | reaction energy (kJ/mol) |
|---|---|
| FC1OC[B-]1(Cl)[S+]1N=CCC1Cl | -101 ± 4 |

From C[C@H]1SC2=NC[C@@]21Cl

| product | reaction energy (kJ/mol) |
|---|---|
| C/C=C(\Cl)CN=C=S | -207 ± 2 |
| C=NC1=C(Cl)C(C)S1 | -128 ± 2 |
| C=C(Cl)C(C)SC#N | -191 ± 2 |

From NCN(CO)CC=O

| product | reaction energy (kJ/mol) |
|---|---|
| OCN1CNC(O)C1 | -29 ± 2 |
| NCN1COC(O)C1 | -26 ± 2 |
| C=O.NCNCC=O | +72 ± 2 |
| C=N.O=CCNCO | +72 ± 2 |
| C=CO.N/C=N\CO | +43 ± 2 |
| NCN(/C=C/O)CO | +28 ± 2 |

From C=CNCOCC

| product | reaction energy (kJ/mol) |
|---|---|
| C=CN=C.CCO | +73 ± 2 |
| C/C=N/COCC | -14 ± 2 |
| C=C.C=CNCO | +73 ± 2 |
| [CH-]=C[NH2+]COCC | +293 ± 2 |

From CC1=CC(O)N1C

| product | reaction energy (kJ/mol) |
|---|---|
| C/N=C(C)/C=C/O | -62 ± 2 |
| C/N=C(C)/C=C\O | -104 ± 2 |
| C/N=C(C)\C=C\O | -64 ± 2 |
| CN/C(C)=C\C=O | -127 ± 2 |
| C/N=C(\C)CC=O | -82 ± 2 |
| C=C(C)N(C)C=O | -132 ± 2 |